Calculated relative energies of isomers, kJ/mol (gas phase, electronic energies; best shapes found; ±2 kJ/mol)

CC/C(=C/O)C(O)F  0
OC(F)C1(O)CCC1  23
OCC1(C(O)F)CC1  30
OC[C@@]1(O)CC[C@@H]1F  40
CC[C@@]1([C@@H](O)F)CO1  58
CC[C@@]1(CO)O[C@@H]1F  69

---

C=C1CCC(C)=C1Cl  0
C=C1C=C(CCl)CC1  15
C=C1CCC(=C)C1Cl  44
Cl[C@H]1[C@]23CC[C@@]12CC3  266

---

S=C1NCCN1  0
SC1=NCCN1  62
NCCN=C=S  64

---

C=CC#CC(Cl)C=C  0
ClC1C#CC=CCC1  3
Cl[C@@H]1C2=C=CCC[C@@H]21  103

---

C/C=C(\C)CC1CC1=C=S  0
CCC1(C)CC=CC2=C1S2  9
CC[C@@]1(C)C[C@H]2C=C2C1=S  47
C=C(CC)CC1C=C1C=S  67

---

N[C@@](F)(CO)[C@@H]1CN[SiH2]C1  0
C[C@@]1([C@@](N)(F)CO)CN[SiH2]1  69
C=C(CN[SiH3])C(N)(F)CO  102